Calculated barriers (electronic energies, gas phase; relative to separate molecules; from a machine-learned potential)

**CC(=O)NC(C)=C=O.NO**
- CC(=C=O)NC(C)(O)ON: Ea = 161 ± 3 kJ/mol  (addition)
- CC(=C=O)NC(C)(O)NO: Ea = 181 ± 3 kJ/mol  (addition)
- CC1=C([O-])OC(C)(ON)[NH2+]1: Ea = 184 ± 3 kJ/mol

**BC.CC(=C=O)c1cccs1**
- CBO/C=C(/C)c1cccs1: Ea = 23 ± 3 kJ/mol  (addition)
- CBC(C)(C=O)c1cccs1: Ea = 76 ± 3 kJ/mol  (addition)
- BCC1(C(C)=C=O)C=CCS1: Ea = 212 ± 3 kJ/mol  (addition)

**N#Cc1ccc(C(=C=O)CS)cc1**
- N#Cc1ccc(C2CSC2=O)cc1: Ea = 186 ± 4 kJ/mol
- N#Cc1ccc(C(C#[O+])C[S-])cc1: Ea = 205 ± 4 kJ/mol  ([1,3] hydrogen shift)

**CCn1nc(C)[nH]os1**
- CCN(S)/N=C(/C)N=O: Ea = 222 ± 9 kJ/mol

**CC(=C=O)C(N)=O.c1c[nH]cn1**
- C/C(C(=O)c1c[nH]cn1)=C(\N)O: Ea = 106 ± 4 kJ/mol  (addition)
- C[C@@]1(C(N)=O)C(=O)[C@@H]2N=C[C@H]1N2: Ea = 141 ± 4 kJ/mol  ([4+2] cycloaddition)
- C/C(C=O)=C(\N)Oc1cnc[nH]1: Ea = 276 ± 4 kJ/mol  (addition)

**C[Si](C)(C)CC=C=O.[SiH4]**
- C[Si](C)(C)CC([SiH3])C=O: Ea = 110 ± 3 kJ/mol  (addition)
- C[Si](C)(C)C/C=C/O[SiH3]: Ea = 133 ± 3 kJ/mol  (addition)
- C[Si](C)(C)CC([SiH3])=C=O.[H][H]: Ea = 243 ± 3 kJ/mol